Calculated start, saddle point and product (electronic energies, gas phase; ±0.6 kcal/mol)

OC1=C2OPCSC12 → O=C1PCSC=C1O

Start (Å)
O 2.2 -1.5 0.8
C 1.3 -0.6 0.9
C 0.1 -0.2 1.1
O -1.3 -0.4 1.3
P -2.2 0.4 0.1
C -1.0 0.2 -1.4
S 0.6 1.1 -1.3
C 1.0 0.8 0.4
H 1.8 -2.4 1.0
H -1.8 1.7 0.3
H -0.9 -0.8 -1.6
H -1.6 0.6 -2.3
H 1.4 1.7 0.9

Saddle point (Å), 36.9 kcal/mol above the start
O 1.9 -1.7 1.0
C 1.0 -0.8 0.7
C -0.2 -0.1 1.0
O -1.2 -0.1 1.9
P -1.8 0.1 0.0
C -0.9 0.4 -1.6
S 0.6 1.4 -1.3
C 1.0 0.6 0.3
H 1.5 -2.3 1.6
H -2.0 1.5 0.3
H -0.6 -0.6 -2.0
H -1.5 0.9 -2.3
H 1.8 1.3 0.8

Product (Å), -51.7 kcal/mol from the start
O 1.7 -0.7 1.7
C 0.9 -0.2 0.8
C -0.6 -0.5 1.0
O -0.8 -1.1 2.1
P -1.9 -0.0 -0.1
C -0.9 0.2 -1.7
S 0.5 1.3 -1.6
C 1.3 0.6 -0.2
H 1.1 -1.1 2.4
H -1.9 1.3 0.3
H -0.6 -0.8 -2.0
H -1.6 0.7 -2.4
H 2.4 0.9 -0.1

Bond lengths, start to saddle to product (Å; atoms in order): C3-C8 1.49, 1.62, 2.52; O4-P5 1.68, 1.98, 2.67; C3-P5 2.52, 1.94, 1.86